Calculated reactions, lowest barriers found (gas phase, electronic energies; products apart; closed-shell steps only)

Reactions of BCN[C@H]1OC[C@H](C)N1OC
→ BCN[C@@]1(OC)N[C@@H](C)CO1: ΔE = -43.2 ± 0.8 kcal/mol, barrier 60.9 ± 0.8 kcal/mol
→ BC/N=C/OCC(C)NOC: ΔE = 3.9 ± 0.8 kcal/mol, barrier 70.1 ± 0.8 kcal/mol

* * *

Reactions of C=C1CCCC1(F)Br
→ FC1=C(CBr)CCC1: ΔE = -1.5 ± 0.6 kcal/mol, barrier 42.0 ± 2.1 kcal/mol
→ Br.C=C1CCC=C1F: ΔE = 17.1 ± 0.6 kcal/mol, barrier 43.7 ± 0.6 kcal/mol
→ F[C@]12CCC[C@@]1(Br)C2: ΔE = 13.6 ± 0.6 kcal/mol, barrier 53.8 ± 0.6 kcal/mol
→ C=C1CCC=C1Br.F: ΔE = 9.6 ± 0.6 kcal/mol, barrier 60.4 ± 0.6 kcal/mol
→ C=C1CC[C@H](Br)[C@@H]1F: ΔE = 2.4 ± 0.6 kcal/mol, barrier 66.1 ± 0.6 kcal/mol
→ C=CC(F)(Br)C(=C)C: ΔE = 17.4 ± 0.6 kcal/mol, barrier 87.0 ± 2.1 kcal/mol
→ C=CC/C(C)=C(\F)Br: ΔE = 21.1 ± 0.6 kcal/mol, barrier 89.3 ± 2.1 kcal/mol

* * *

Reactions of CC(F)(C#N)C=O
→ CC(F)=C=N.[C-]#[O+]: ΔE = 26.5 ± 0.5 kcal/mol, barrier 53.5 ± 0.5 kcal/mol
→ C=C(C#N)C=O.F: ΔE = 6.7 ± 0.5 kcal/mol, barrier 63.8 ± 0.5 kcal/mol
→ C[C@]1(F)O[C@@H]1C#N: ΔE = 9.8 ± 0.5 kcal/mol, barrier 73.4 ± 0.5 kcal/mol
→ CC(=C=O)C#N.F: ΔE = 5.2 ± 0.5 kcal/mol, barrier 79.9 ± 0.5 kcal/mol
→ C=C(F)C=O.[C-]#[NH+]: ΔE = 37.8 ± 0.5 kcal/mol, barrier 91.6 ± 0.5 kcal/mol